Calculated reactions, lowest barriers found (gas phase, no zero-point energy; products apart)

{"reactant": "CC1ONCOC1=S", "reactions_kcal_mol": [{"product": "C=NOC(C)C(=O)S", "barrier": 29.5, "reaction_energy": -7.0, "error": 0.6}, {"product": "CC(O)C(=S)OC=N", "barrier": 62.4, "reaction_energy": -29.1, "error": 2.1}, {"product": "CC1=C(S)OCNO1", "barrier": 63.2, "reaction_energy": 5.6, "error": 0.6, "type": "[1,3] hydrogen shift"}, {"product": "CC(C=S)ONC=O", "barrier": 64.8, "reaction_energy": 0.7, "error": 0.6}, {"product": "C=CC(=S)OCNO", "barrier": 67.1, "reaction_energy": 5.7, "error": 0.6}, {"product": "C[C@@H]1O[C@H](N)OC1=S", "barrier": 77.7, "reaction_energy": -48.5, "error": 0.6}]}

---

{"reactant": "N=C=C=NCCl", "reactions_kcal_mol": [{"product": "C=N[C]C(=N)Cl", "barrier": 28.2, "reaction_energy": -1.2, "error": 0.5, "type": "[1,4] shift of a group"}, {"product": "N=C[C]/N=C\\Cl", "barrier": 41.1, "reaction_energy": 4.6, "error": 0.5, "type": "[1,4] hydrogen shift"}, {"product": "C=NC(Cl)=C=N", "barrier": 45.3, "reaction_energy": -15.7, "error": 0.4, "type": "[1,3] shift of a group"}, {"product": "N#CC(=N)CCl", "barrier": 47.6, "reaction_energy": -46.9, "error": 2.0, "type": "[1,3] shift of a group"}, {"product": "N=C=C/N=C/Cl", "barrier": 61.0, "reaction_energy": -19.9, "error": 0.4, "type": "[1,3] hydrogen shift"}]}

---

{"reactant": "NC1=C(F)CCCC1=O", "reactions_kcal_mol": [{"product": "N=C1[C@]2(F)CCC[C@]12O", "barrier": 50.1, "reaction_energy": 47.5, "error": 0.6}, {"product": "NC1=C(F)CCC=C1O", "barrier": 71.7, "reaction_energy": 16.1, "error": 0.7, "type": "[1,3] hydrogen shift"}, {"product": "C=C.C=C(F)C(N)=C=O", "barrier": 85.4, "reaction_energy": 64.0, "error": 0.7, "type": "retro-[4+2] cycloaddition"}, {"product": "NC1=C(O)CCC=C1F", "barrier": 88.2, "reaction_energy": 14.8, "error": 0.6, "type": "[1,5] hydrogen shift"}, {"product": "N/C=C(\\F)CCC=C=O", "barrier": 88.7, "reaction_energy": 33.5, "error": 0.6}, {"product": "C=C/C(F)=C(/N)C(=C)O", "barrier": 100.0, "reaction_energy": 34.6, "error": 0.6}, {"product": "N=C=C(F)CCC[C]O", "barrier": 103.0, "reaction_energy": 101.9, "error": 0.6}]}

---

{"reactant": "CCC1=CC12CS2", "reactions_kcal_mol": [{"product": "C/C=C1C=C\\1CS", "barrier": 33.9, "reaction_energy": 4.2, "error": 0.5}, {"product": "CCC1=CC/1=C\\S", "barrier": 41.1, "reaction_energy": -0.5, "error": 0.5}, {"product": "CCC1=CC1C=S", "barrier": 41.3, "reaction_energy": -6.2, "error": 0.5}, {"product": "CCC1=C=C1CS", "barrier": 41.7, "reaction_energy": 16.6, "error": 0.5}]}